Calculated reactions, lowest barriers found (gas phase, electronic energies; reactants and products apart; closed-shell steps only)

From C=C1C(=C)[S+]2[BH2-]C2C1C

| product | reaction energy (kJ/mol) | barrier (kJ/mol) |
|---|---|---|
| C=C1SBCC(C)C1=C | -103 ± 3 | 162 ± 3 |
| CC1C2=C(CC2)[S+]2[BH2-]C12 | +69 ± 3 | 209 ± 3 |
| C=C1C(C)=C[BH2-][S+]=C1C | -2 ± 3 | 282 ± 3 |
| CC1=C2CB[C@H](S1)[C@H]2C | +132 ± 3 | 298 ± 3 |
| CC1=C2CB[C@H](S1)[C@@H]2C | +132 ± 3 | 300 ± 3 |

From CO[C@]1(O)CCNC[C@@H](C)C1

| product | reaction energy (kJ/mol) | barrier (kJ/mol) |
|---|---|---|
| CC1CNCCC(=O)C1.CO | +41 ± 3 | 198 ± 3 |
| C=C[C@](O)(C[C@H](C)CN)OC | +63 ± 3 | 306 ± 3 |
| COC(=O)CCNCC(C)C | -40 ± 3 | 361 ± 3 |
| C=CCNCCC(C)(O)OC | +74 ± 3 | 443 ± 3 |
| C=NCCC(O)(CCC)OC | +50 ± 3 | 445 ± 3 |
| CCNCC(C)/C=C(\O)OC | +74 ± 3 | 449 ± 3 |

From C[C@H]1CNC[C@](N)(O)C1

| product | reaction energy (kJ/mol) | barrier (kJ/mol) |
|---|---|---|
| CC1CNCC(=O)C1.N | +56 ± 3 | 198 ± 3 |
| C[C-]1C[NH2+]CC(N)(O)C1 | +278 ± 3 | 315 ± 3 |
| C[C@@H](C=N)C[C@@](C)(N)O | +48 ± 3 | 386 ± 9 |
| CC(C)CNCC(=N)O | +42 ± 3 | 390 ± 3 |
| C=NCC(N)(O)CCC | +79 ± 3 | 485 ± 3 |

From O=C=C1NOCCN1CO

| product | reaction energy (kJ/mol) | barrier (kJ/mol) |
|---|---|---|
| N=C(C=O)N(CO)CC=O | -234 ± 3 | 124 ± 3 |
| N=C1C(=O)OCCN1CO | -338 ± 3 | 148 ± 9 |
| C=O.O=C=C1NCCON1 | +83 ± 3 | 184 ± 3 |
| O=C1OCN2CCONC12 | -157 ± 3 | 190 ± 3 |

From C=C(C#N)CS.N=NC12N=S1N2

| product | reaction energy (kJ/mol) | barrier (kJ/mol) |
|---|---|---|
| N#CC1(CS)CN2[S+]3NC23[N-]N1 | -100 ± 4 | 91 ± 4 |
| N#CC(CS)CN1S2=NC12N=N | -81 ± 4 | 172 ± 4 |
| C=C(CS)C(=N)N1S2=NC12N=N | -28 ± 4 | 205 ± 4 |
| N=C=C(CS)CN1S2=NC12N=N | +27 ± 4 | 235 ± 4 |
| C=C(CS)c1nnc(N[S-])n[nH+]1 | -33 ± 9 | 241 ± 4 |

From CCC(CN)(NS)SC

| product | reaction energy (kJ/mol) | barrier (kJ/mol) |
|---|---|---|
| CCC(S)(CN)[NH+](C)[S-] | +56 ± 3 | 306 ± 3 |
| C=N.CCC(NS)SC | +94 ± 3 | 424 ± 3 |

From C=CC(=S)N=S.CC(C)/C=C\Br

| product | reaction energy (kJ/mol) | barrier (kJ/mol) |
|---|---|---|
| C=C/C([S-])=N/[S+]1C(Br)C1C(C)C | -101 ± 9 | 3 ± 9 |
| C=C/C(S)=N/S/C(Br)=C/C(C)C | -174 ± 9 | 33 ± 9 |
| C=CC(=S)NSC(Br)C=C(C)C | -207 ± 9 | 53 ± 9 |
| CC(C)[C@H]1SC(N=S)=CC[C@H]1Br | -195 ± 9 | 70 ± 9 |
| C=CC(=S)N(S)C(Br)C=C(C)C | -169 ± 9 | 90 ± 9 |

From Clc1nnn[nH]1.OC#CBNS

| product | reaction energy (kJ/mol) | barrier (kJ/mol) |
|---|---|---|
| O=C=C(BNS)C1(Cl)NN=NN1 | -165 ± 4 | 27 ± 4 |
| OC#CB(NS)N1N=NC(Cl)N1 | -80 ± 4 | 197 ± 4 |
| Cl.SNBC#COc1nnn[nH]1 | +9 ± 4 | 276 ± 4 |

From C=C1OC=C(Br)C1=O

| product | reaction energy (kJ/mol) | barrier (kJ/mol) |
|---|---|---|
| C=C1O/C1=C(\Br)C=O | +195 ± 2 | 258 ± 2 |
| BrC1=COC2=C1OC2 | +236 ± 2 | 328 ± 2 |

From O=C=C=C1CC(Cl)=C1F

| product | reaction energy (kJ/mol) | barrier (kJ/mol) |
|---|---|---|
| C=C(Cl)C(F)=C=C=C=O | +27 ± 3 | 135 ± 3 |
| O=C=C1[C@H]2C=C(Cl)[C@@]12F | +109 ± 3 | 319 ± 9 |
| O=C=CC1=C(F)C(Cl)=C1 | +98 ± 3 | 347 ± 3 |

From CNC1(O)CNC1

| product | reaction energy (kJ/mol) | barrier (kJ/mol) |
|---|---|---|
| CN.O=C1CNC1 | +48 ± 2 | 168 ± 2 |
| CN=C1CNC1.O | +48 ± 2 | 235 ± 2 |
| C=NC.CN[C]O | +124 ± 2 | 418 ± 9 |

From C=CC(=S)N(C)C

| product | reaction energy (kJ/mol) | barrier (kJ/mol) |
|---|---|---|
| CN(C)C1=CCS1 | +54 ± 2 | 151 ± 2 |
| C[N+]1(C)CC=C1[S-] | +111 ± 2 | 221 ± 2 |
| C=C=C(S)N(C)C | +127 ± 2 | 249 ± 2 |
| C=C/C(=N\C)SC | +20 ± 2 | 271 ± 2 |
| C=[N+](C)/C([S-])=C\C | +128 ± 2 | 273 ± 2 |
| CN(C)[C@]12C[C@H]1S2 | +178 ± 2 | 289 ± 2 |
| CN(C)C1(S)C=C1 | +210 ± 2 | 323 ± 2 |